Loss of carbon monoxide, calculated barrier and reaction energy (gas phase, electronic energies; products apart; closed-shell steps only; ±0.5 kcal/mol)

(barrier, reaction energy; kcal/mol)
- N#COC1=CC(F)C1=O → N#CC(=O)/C=C\F.[C-]#[O+]: 79, -26
- O=CC#CCCO → C#CCCO.[C-]#[O+]: 82, 0
- O=CC#CCC(F)F → C#CCC(F)F.[C-]#[O+]: 81, -1
- CCCO/N=C(\Cl)C=O → CCCON[C]Cl.[C-]#[O+]: 67, 38
- C#CCC=O → C=C=C.[C-]#[O+]: 45, -2
- O=C1CNCCS1 → C=NCCS.[C-]#[O+]: 54, 22
- C#CN(C=O)SC → C=C=NSC.[C-]#[O+]: 48, -8
- CC#CC=O → C#CC.[C-]#[O+]: 81, 0